Computed reactions, easiest found (electronic energies, gas phase; reactants and products apart; closed-shell steps only; ±0.03 eV)

Start: O=NC#CCF.OCO/C=N/O

| product | barrier (eV) | reaction energy (eV) |
|---|---|---|
| [O-]N=C=C(CF)/[N+](O)=C\OCO | 0.69 | -0.94 |
| N#C/C(=C\OCO)CF.O=NO | 1.29 | -2.90 |
| O=NC(OCO)N(O)C#CCF | 1.37 | -0.26 |
| O=N/C(=C\CF)C(N=O)OCO | 1.46 | -1.18 |
| O=N/C=C(\CF)OCO/C=N/O | 1.72 | -1.77 |

Start: C=C/C=C(\C)CCON

| product | barrier (eV) | reaction energy (eV) |
|---|---|---|
| C=C(/C=C\C)CCON | 1.76 | 0.15 |
| CC1(CCON)C=CC1 | 2.14 | 0.51 |
| C=CCC1(C)CCON1 | 2.49 | -0.52 |

Start: CCCC(=O)CC(C)F

| product | barrier (eV) | reaction energy (eV) |
|---|---|---|
| C/C=C/C(=O)CCC.F | 2.48 | 0.57 |
| C=CCC(=O)CCC.F | 2.57 | 0.76 |
| C=C.C=C(O)CC(C)F | 2.71 | 1.65 |
| C=C(O)CCC.C=CF | 2.84 | 1.69 |
| CC/C=C(/O)CC(C)F | 3.01 | 0.48 |
| CC/C=C(\O)CC(C)F | 3.20 | 0.41 |
| C=CC.CC(F)CC=O | 3.35 | 1.32 |
| C=C(C)F.CCCC=O | 3.36 | 1.25 |